Isomers, calculated energies in kcal/mol (gas phase, electronic energies; best shapes found; machine-learned potential)

isomer,energy
CC1=COC(C)(N)C1(C)C,0.0
CC(=N)C(C)(C)C(C)C=O,5.3 ± 0.7
CC(=N)O/C=C(/C)C(C)C,9.3 ± 0.7
C=C(N)C(C)(C)C(C)C=O,10.2 ± 0.7
CC(=N)C(C)(C)/C(C)=C\O,13.9 ± 0.7

isomer,energy
C=C1OC(C)CC1=O,0.0
C=C1CC(=O)C(C)O1,2.1 ± 0.3
CC1=COC=C(C)O1,19.7 ± 0.3
C=C1O[C@@H](C)[C@H]2O[C@@H]12,26.2 ± 0.3

isomer,energy
C=NC(C)(Cl)C(N)=O,0.0
C/C(Cl)=N/CNC=O,0.8 ± 0.6
C=N[C@]1(C)ON[C@H]1Cl,67.8 ± 0.6
C=N[C@@](C)(Cl)[C@@H]1NO1,68.2 ± 0.6

isomer,energy
C/C=N/C=C(N)N,0.0
CC/N=C\C(=N)N,4.2 ± 0.5
C=N/C=C(/N)NC,13.1 ± 0.5
CCNC1N=C1N,27.3 ± 0.5

isomer,energy
COC(=O)C/C(C)=[O+]\C(F)(F)F,0.0
CC/C(=[O+]\C(F)(F)F)C(=O)OC,14.0 ± 0.8
C/[O+]=C1\O[C@@H]1[C@@H](C)OC(F)(F)F,29.3 ± 0.8

isomer,energy
N=C(O)CC1=CCNC1,0.0
NC(O)CC1=CCN=C1,0.8 ± 0.6
NC1NCC=C1CC=O,7.0 ± 0.6
O[C@@H]1CC2=CCN[C@@H]2N1,7.3 ± 0.6
C=C1CCNC1/N=C/O,7.4 ± 0.6
NC/C=C1\C=NC(O)C1,7.9 ± 0.6

isomer,energy
CCC(C)(C=O)/C=N/C,0.0
COC1=C(C)CN(C)C1,13.9 ± 0.6
C=C(C)C(/C=N/C)OC,20.5 ± 0.6

isomer,energy
C/C=C1/ON=C(C)C1C,0.0
CC#CC(C)/C(C)=N\O,25.5 ± 0.6
C/C=C1\[C@@H](C)[C@@]1(C)N=O,45.6 ± 0.6

isomer,energy
FP1C=CS1,0.0
F/C=C/P=S,17.6 ± 0.4
F[C@@H]1[C@@H]2SP12,33.7 ± 0.4
F/C=C1/PS1,33.9 ± 0.4
FC1PC1=S,55.6 ± 0.4

isomer,energy
CN(C(N)=O)C(=O)Cl,0.0
C=NC(N)(O)C(=O)Cl,39.0 ± 0.6
CN(N)C(=O)C(=O)Cl,45.6 ± 0.6
CN([O-])C(=[NH2+])C(=O)Cl,66.0 ± 0.6
CN1OC(=O)C1(N)Cl,72.6 ± 0.6
CN1OC1(N)C(=O)Cl,81.5 ± 0.6
C=NO/C(N)=C(\O)Cl,90.4 ± 0.6